Easiest reactions found, calculated (gas phase, no zero-point energy; products apart; from a machine-learned potential)

Start: N=CC1CC(Cl)=CC(=O)C1=O

| product | barrier (kJ/mol) | reaction energy (kJ/mol) | kind |
|---|---|---|---|
| C#N.O=C1C=C(Cl)CC=C1O | 146 ± 3 | +8 ± 3 | loss of hydrogen cyanide |
| C=C(Cl)C1NC=CC(=O)C1=O | 261 ± 3 | +22 ± 3 | [3,3] sigmatropic shift |
| O=C1[C@H]2C=N[C@]1(O)C=C(Cl)C2 | 279 ± 9 | -1 ± 3 |  |
| [NH+]#C[C@H]1C[C@H](Cl)C=C([O-])C1=O | 285 ± 9 | +270 ± 9 | [1,4] hydrogen shift |
| O=C1C(=O)[C@H]2C=C(Cl)[C@@H]1NC2 | 309 ± 4 | +18 ± 3 |  |
| N=C/C=C\C(Cl)=C/C(=O)C=O | 348 ± 3 | +100 ± 3 |  |
| N=CC1C=C(Cl)C=C(O)C1=O | 378 ± 3 | -4 ± 3 | [1,5] hydrogen shift |

Start: C=C1C(CC)CCN1O

| product | barrier (kJ/mol) | reaction energy (kJ/mol) | kind |
|---|---|---|---|
| CCC1CC[N+]([O-])=C1C | 117 ± 3 | -38 ± 3 | [1,4] hydrogen shift |
| CCC1CCN=C1CO | 209 ± 3 | -160 ± 3 | [1,3] shift of a group |
| C=C(N=O)C(CC)CC | 439 ± 3 | +81 ± 3 |  |